Computed reactions, easiest found (electronic energies, gas phase; machine-learned potential, ±0.6 kcal/mol)

N=CC#C/C=C(\N)F
→ N=C(F)C=C=C=CN: barrier 34.2 kcal/mol; reaction energy +3.6 kcal/mol